Loss of methanethiol: 6 computed examples (electronic energies, gas phase; products apart; closed-shell steps only; machine-learned potential, ±0.6 kcal/mol)

barrier, reaction energy in kcal/mol
CSC1(S)C=C1>>CS.S=C1C=C1  39  11
CCCC(C)(CC)SC>>C/C=C(\C)CCC.CS  67  21
CCN(C)C=C=C(N)SC>>CCN(C)C=C=C=N.CS  50  21
CS[C@@](N)(F)[C@@H](F)C=N>>CS.N=CC(F)C(=N)F  54  19
CS[C@@H](C)C[C@@H](N)O>>C/C=C\C(N)O.CS  67  25
CCCC(C)(CC)SC>>C/C=C(/C)CCC.CS  65  22